Calculated reactions, lowest barriers found (electronic energies, gas phase; products apart, ions in contact; machine-learned potential, ±2 kJ/mol)

# O=CC/C=N/[OH2+]
1. N#CCC=O.[OH3+]; reaction energy -251 kJ/mol   barrier 47 kJ/mol
2. C#[N+]CC=O.O; reaction energy -190 kJ/mol   barrier 57 kJ/mol  (loss of water)
3. O=CC/C=[NH+]/O; reaction energy -124 kJ/mol   barrier 73 kJ/mol  ([1,2] hydrogen shift)


# CN/C(C)=C(\N)CF
1. C=C(N)C(=C)NC.F; reaction energy 27 kJ/mol   barrier 151 kJ/mol  (loss of hydrogen fluoride)
2. C=C([NH-])/C(C)=[NH+]\C.F; reaction energy 178 kJ/mol   barrier 178 kJ/mol  (loss of hydrogen fluoride)